Lowest calculated barriers found (electronic energies, gas phase; products apart; from a machine-learned potential, ±0.8 kcal/mol)

Reactant: CC(C=C=O)(SCP)N(N)P
Product: CC(C=C=O)(SCP)N([NH3+])[PH-]
Barrier: 42 kcal/mol
Reaction energy: 35 kcal/mol

Reactant: CC(C=C=O)(SCP)N(N)P
Product: C/C(=C\C=O)N(N)P.PC=S
Barrier: 42 kcal/mol
Reaction energy: 13 kcal/mol

Reactant: CC(C=C=O)(SCP)N(N)P
Product: CC1(SCP)C=C([O-])PN1[NH3+]
Barrier: 46 kcal/mol
Reaction energy: 20 kcal/mol

Reactant: CC(C=C=O)(SCP)N(N)P
Product: C[C@@]1(N(N)P)SCP[C@H]1C=O
Barrier: 52 kcal/mol
Reaction energy: -22 kcal/mol